Computed reactions, easiest found (gas phase, electronic energies; reactants and products apart; closed-shell steps only; machine-learned potential)

CC(=C=O)OC=S

| product | reaction energy (eV) | barrier (eV) | kind |
|---|---|---|---|
| CC(=O)C(=O)C=S | -0.84 ± 0.02 | 1.88 ± 0.09 | [1,3] shift of a group |
| C/C(=C\[O-])OC#[S+] | +1.70 ± 0.09 | 1.90 ± 0.02 | [1,4] hydrogen shift |


C/C=N\C(C)(F)CNN

| product | reaction energy (eV) | barrier (eV) | kind |
|---|---|---|---|
| C/C=N\C(C)(F)C=N.N | -0.49 ± 0.03 | 2.93 ± 0.03 | loss of ammonia |


C=C(ONCN)/C(F)=N/S

| product | reaction energy (eV) | barrier (eV) | kind |
|---|---|---|---|
| CC(=O)/C(F)=N/S.N=CN | -1.88 ± 0.03 | 1.29 ± 0.03 |  |
| C=C(C#[N+][S-])ONCN.F | +0.77 ± 0.03 | 1.92 ± 0.03 | loss of hydrogen fluoride |
| CC1(/C(F)=N/S)NCNO1 | -0.66 ± 0.03 | 2.75 ± 0.03 |  |
| C=C(ON)/C(F)=N/S.C=N | +0.93 ± 0.03 | 2.78 ± 0.03 |  |


CSC1(C)NC1=O

| product | reaction energy (eV) | barrier (eV) | kind |
|---|---|---|---|
| CSC(C)=N.[C-]#[O+] | -0.96 ± 0.02 | 1.41 ± 0.02 | retro-[2+1] cycloaddition |
| CC1=NC1=O.CS | +0.90 ± 0.02 | 2.16 ± 0.02 | loss of methanethiol |
| CSC(=N)C(C)=O | -1.12 ± 0.02 | 2.65 ± 0.02 |  |


C[C@@H](Br)C=C=C[C@@H](C)C1=C[SiH2]1

| product | reaction energy (eV) | barrier (eV) | kind |
|---|---|---|---|
| C#C[C@H]([C@@H](C)Br)[C@H]1[SiH2]/C1=C/C | +0.30 ± 0.03 | 1.78 ± 0.03 | [3,3] sigmatropic shift |
| Br.C=CC=C=CC(C)C1=C[SiH2]1 | +0.88 ± 0.03 | 1.97 ± 0.03 | loss of hydrogen bromide |
| C#CCC(C)C1=C[SiH2]1.C=CBr | +1.35 ± 0.03 | 2.76 ± 0.03 |  |


CP(C)C1C=CC=CC1=O

| product | reaction energy (eV) | barrier (eV) | kind |
|---|---|---|---|
| C=PC.Oc1ccccc1 | +0.66 ± 0.03 | 1.27 ± 0.03 |  |
| CP(C)C1=CC=CCC1=O | +0.06 ± 0.03 | 2.00 ± 0.03 | [1,5] hydrogen shift |
| C=PC.O=C1C=CCC=C1 | +1.40 ± 0.03 | 2.02 ± 0.03 |  |
| CP(C)/C=C\C=C/C=C=O | +1.25 ± 0.03 | 2.13 ± 0.03 | ring opening |
| CP1C[C@H]2C=C[C@@H]1C(=O)C2 | -0.34 ± 0.03 | 2.92 ± 0.09 |  |


C[C@]1(N)N2OCCC[C@@]21N

| product | reaction energy (eV) | barrier (eV) | kind |
|---|---|---|---|
| CC1(N)NOCCCC1=N | -0.64 ± 0.03 | 2.12 ± 0.03 |  |


N#CC(Cl)Cl.O=C(S)OCBr

| product | reaction energy (eV) | barrier (eV) | kind |
|---|---|---|---|
| N=C(OC(=S)OCBr)C(Cl)Cl | +0.18 ± 0.03 | 0.95 ± 0.03 | addition |
| OC(S)(N=C=C(Cl)Cl)OCBr | +1.35 ± 0.03 | 2.26 ± 0.03 | addition |
| O=C(S)O/C(=N\CBr)C(Cl)Cl | -0.49 ± 0.03 | 2.69 ± 0.03 |  |